Computed activation energies (gas phase, electronic energies; from a machine-learned potential, ±2 kJ/mol)

CCCC(C)(O)Cl
- CCCC(C)=O.Cl: activation energy 131 kJ/mol
- CC/C=C(/C)O.Cl: activation energy 160 kJ/mol
- C=C(Cl)CCC.O: activation energy 314 kJ/mol
- CC/C=C(\C)Cl.O: activation energy 328 kJ/mol
- C.CCCC(=O)Cl: activation energy 370 kJ/mol
- CC(=O)Cl.CCC: activation energy 371 kJ/mol

NB1OCCOC1=O
- NB1OCCO1.[C-]#[O+]: activation energy 134 kJ/mol
- C=COB(N)C(=O)O: activation energy 330 kJ/mol
- C=COC(=O)B(N)O: activation energy 349 kJ/mol

C#CC1=CCN1
- C#CC(=N)C=C: activation energy 123 kJ/mol
- C#C[C-]1CC=[NH+]1: activation energy 218 kJ/mol
- C=C=C1C=CN1: activation energy 344 kJ/mol

CC(=O)[C@@H](C)[C@@H](C)[SiH2]S
- C[C@H]1[SiH2]S[C@@](C)(O)[C@H]1C: activation energy 170 kJ/mol
- CCC(C)/C(C)=[O+]\[SiH2][S-]: activation energy 235 kJ/mol
- CCC(C)C(C)=O.[SiH2]=S: activation energy 238 kJ/mol
- C.C[C@@H]1C(=O)S[SiH2][C@@H]1C: activation energy 285 kJ/mol
- C=C(O)[C@@H](C)[C@@H](C)[SiH2]S: activation energy 295 kJ/mol